Easiest reactions found, calculated (electronic energies, gas phase; products apart; machine-learned potential)

Reactions of C#C/C(=N/C(C)(C)C=C)SC

| product | barrier (kJ/mol) | reaction energy (kJ/mol) | kind |
|---|---|---|---|
| C=C=C=NC(C)(C)C=C.C=S | 200 ± 3 | 138 ± 3 |  |
| CSC1=C=CC=CC(C)(C)N1 | 319 ± 4 | -25 ± 3 |  |
| C=CC(C)(C)/N=C1\SCC1=C | 338 ± 9 | -106 ± 3 |  |